Computed reactions and their energies (gas phase, electronic energies; reactants and products apart; from a machine-learned potential, ±0.6 kcal/mol)

reaction, reaction energy (kcal/mol)
C=C=C=C(OC)[SiH2]C>>C=CC#C[SiH2]C.C=O  -2
C=C=C=C(OC)[SiH2]C>>C=CC1=C(OC)[SiH]1C  -9
C=C=C=C(OC)[SiH2]C>>C=C=C(C)C(=O)[SiH2]C  -26
C=C=C=C(OC)[SiH2]C>>CC#CC1(OC)C[SiH2]1  16
NC(=C=O)[SiH2]CBr>>NC(=C=O)C[SiH2]Br  -23
NC(=C=O)[SiH2]CBr>>C[SiH](Br)C(N)=C=O  -41
NC(=C=O)[SiH2]CBr>>N[C@]1(C=O)[SiH2][C@@H]1Br  17
C=C1CNCO1.FC#CSN1NO1>>F/C=C(/CC1=CNCO1)SN1NO1  -55